Calculated reactions, lowest barriers found (electronic energies, gas phase; relative to the pair in contact; closed-shell steps only; machine-learned potential, ±0.7 kcal/mol)

From O=CCC(F)(F)F.O=[N+]=O

| product | barrier (kcal/mol) | reaction energy (kcal/mol) |
|---|---|---|
| O=[N+](O)O/C=C\C(F)(F)F | 59.4 | 34.4 |
| O=CO[N+](=O)CC(F)(F)F | 65.3 | -6.6 |
| O=[N+]1OCC(C(F)(F)F)O1 | 72.1 | 17.2 |